Loss of ethylene, calculated barrier and reaction energy (gas phase, electronic energies; products apart; closed-shell steps only)

barrier, reaction energy in kcal/mol
C=C(CCC)C(C)([SiH3])S | C=C.C=C(C)C(C)([SiH3])S | 58.4 ± 0.6 | +24.8 ± 0.6
C/C=C(\CO)SCCC | C/C=C(\CO)SC.C=C | 88.0 ± 2.1 | +26.9 ± 0.6
CCC=C=C=O | C#CC=O.C=C | 59.3 ± 0.2 | +32.3 ± 0.2
CCC(=C=O)C1COCS1 | C=C.OC#CC1COCS1 | 72.3 ± 0.7 | +57.3 ± 0.7
CCOSCCF | C=C.OSCCF | 64.6 ± 0.5 | +18.5 ± 0.5
CCCC1=C(SC=S)SC1 | C=C.C=C1CSC1SC=S | 61.3 ± 0.7 | +31.4 ± 0.7
C=CC(F)(CC)C(C)=N | C/C=C(\F)C(C)=N.C=C | 61.4 ± 0.6 | +23.5 ± 0.6
C=C1SC(=O)C1(C)CC | C=C.CC1=C(C)C(=O)S1 | 63.1 ± 0.6 | +31.1 ± 0.6
CCC(Br)C(=O)F | C=C.O/C(F)=C/Br | 69.7 ± 0.5 | +52.9 ± 0.5
CCN(O[SiH3])C(=O)SC | C=C.CSC(=O)NO[SiH3] | 80.6 ± 0.6 | +28.0 ± 0.6
C=C[SiH2]C#CN | C=C.N=C=C=[SiH2] | 61.9 ± 0.5 | +43.8 ± 0.4
C=C(C)N(CC)/C(F)=C\C | C/C=C(/F)N=C(C)C.C=C | 57.5 ± 0.7 | +15.9 ± 0.7